Retro-[4+2] cycloaddition: 10 computed examples (gas phase, electronic energies; products apart; closed-shell steps only)

barrier, reaction energy in kJ/mol
[SiH3]OCC1=C=CNCS1>>C=S.N=CC#CCO[SiH3]  153 ± 3  99 ± 3
CC1=C=NSC(C)O1>>CC#CN=S.CC=O  160 ± 2  97 ± 9
CCC1SCSC(C)=C1N>>C=S.CC/C=C(/N)C(C)=S  169 ± 3  171 ± 3
CC1=C[C@H]2NO[C@@H]1CO2>>C=O.CC1=CONC=C1  176 ± 3  99 ± 3
CC1=C[C@H]2NO[C@@H]1CO2>>CC1=CCOC=C1.N=O  189 ± 3  120 ± 9
CC1=C=C(F)C[C@H](C)[C@@H]1F>>C/C=C\F.C=C(F)C#CC  217 ± 3  80 ± 3
CC1=C(Cl)C(C)CCO1>>C/C=C(\Cl)C(C)=O.C=C  217 ± 3  113 ± 3
CC1=NCN[C@H](C)[C@H]1C=N>>C=N/C(C)=C\C=N.CC=N  228 ± 3  148 ± 3
O=CC1=C(Cl)CCCS1>>C=C.C=C(Cl)C(=S)C=O  243 ± 3  206 ± 3
OC1=C=CO[C@H]2C[C@@H]12>>C1=CC1.O=CC#CO  287 ± 2  203 ± 2